Isomers, calculated energies in kcal/mol (gas phase, no zero-point energy; best shapes found; ±0.6 kcal/mol)

CC[C@H](F)C(=O)[C@@H](O)C=N  0.0
CCC(F)/C(O)=N/C=C/O  1.7
[C-]#[N+][C@@](O)(CO)[C@@H](F)CC  14.6
CC[C@H](F)[C@@]1(O)N=C[C@@H]1O  17.2
CC[C@H](F)C1=N[C@H](O)[C@@H]1O  17.9

C=C(F)C(=N)CN  0.0
[C-]#[N+]C(C)(F)CN  0.7
CC1=NC1(F)CN  13.0
CC1(F)N=C1CN  14.4
C/C(F)=N\[C]CN  34.5

O[C@H](Cl)[C@@H]1C(=S)O[C@@H]2N[C@H]12  0.0
O[C@H](Cl)C1=C(S)O[C@@H]2N[C@H]12  11.4
O=C(S)[C@@H]([C@H](O)Cl)[C@@H]1C=N1  13.8
OC(=S)[C@@H]([C@H](O)Cl)[C@@H]1C=N1  15.4

CBSC/C=C(/C)CF  0.0
C=CC(C)(CF)SBC  0.4
CB[C@H]1CS[C@@]1(C)CF  17.3
CB[C@](C)(CF)[C@H]1CS1  20.1
C[BH-]1C2C[S+]2C1(C)CF  41.1

O[C@]1(Cl)OC(=S)[C@@H](Cl)O1  0.0
O=C(Cl)OC(=S)C(O)Cl  2.1
O=C(Cl)OS[C]C(O)Cl  30.9

SSC1=NCC1Br  0.0
C=N/C(=C/Br)SS  1.1
S=C1C(Br)CN1S  1.7
S=S=C=NCCBr  10.4
SSC1=NC1CBr  11.1